[1,5] shift of a group, calculated (electronic energies, gas phase; closed-shell steps only)

barrier in kcal/mol
- CC1=C(F)[C]N(S)[C]1 → CC1=C=NC(S)=C1F: 27.9 ± 2.1
- C/C(C=S)=C1\OC1C → CC1=CSC(C)C1=O: 9.3 ± 0.6
- C=C/C=C(/CCl)C(=O)ON=C → C=NOC(=O)C(=C)/C=C\CCl: 57.1 ± 0.8
- CC1=C(F)[C]N(S)[C]1 → CC1=C(S)N=C=C1F: 26.5 ± 2.1
- C=C/C=C(/C)N(F)CCl → CC(/C=C\CF)=N\CCl: 38.1 ± 0.6
- C=C(C)C=C=C(C)Cl → CC/C(C)=C\C#CCl: 87.3 ± 0.6
- CO/C(N)=C(/Br)C(C)=O → CO/C(C)=C(/Br)C(N)=O: 50.2 ± 0.6
- C=C(C)C=C=C(C)Cl → CC#C/C=C(/C)CCl: 45.2 ± 0.6
- C=C=C/C=C(/F)[C@@H](C)[C@@H](C)O → C=C(/C=C\C(F)=C\C)C(C)O: 61.8 ± 0.8
- C#CC1(ON)C=C=NC1=C → C#C/N=C1/CC1(C#C)ON: 24.0 ± 2.2
- COC(C)N(C)SCN=N → CN[N-]C/[S+]=N\C(C)OC: 76.1 ± 0.8
- C/N=C(\Cl)C#CN=C=O → CN=C=C=C=NC(=O)Cl: 29.8 ± 0.7